[R]C=NOC(=O)CS: computed barriers against R (gas phase, electronic energies; products apart; lowest routes found; from a machine-learned potential, ±0.7 kcal/mol)

R = dimethylamino: CN(C)/C=N/OC(=O)CS → CN(C)C#N.O=C(O)CS

| R | barrier (kcal/mol) | reaction energy (kcal/mol) |
|---|---|---|
| isopropyl | 34.3 | -35.0 |
| H | 34.3 | -32.5 |
| methyl | 35.3 | -35.1 |
| vinyl | 37.5 | -31.6 |
| phenyl | 39.5 | -32.6 |
| dimethylamino | 42.7 | -24.5 |